Computed reactions, easiest found (electronic energies, gas phase; reactants and products apart; closed-shell steps only; machine-learned potential)

C=C(C)C(N)(CN)CN=N
  C=NNC/C(C)=C(\N)CN   Ea = 33.9 ± 0.7 kcal/mol, ΔE -0.1 ± 0.7 kcal/mol  ([3,3] sigmatropic shift)
  C=C(C)C(=N)CN.C=NN   Ea = 38.9 ± 0.7 kcal/mol, ΔE 12.2 ± 0.7 kcal/mol
  CC1(C)NN=CC1(N)CN   Ea = 71.7 ± 0.7 kcal/mol, ΔE -24.0 ± 0.7 kcal/mol
  CC1(C)[C@@H](N=N)[C@@]1(N)CN   Ea = 82.0 ± 2.1 kcal/mol, ΔE 3.8 ± 0.7 kcal/mol

C[C@@H](OCO)[C@@H](Br)OO
  C=O.C[C@@H](O)[C@@H](Br)OO   Ea = 49.9 ± 0.6 kcal/mol, ΔE 17.6 ± 0.6 kcal/mol  (loss of formaldehyde)
  C=CC(Br)OO.OCO   Ea = 75.6 ± 0.6 kcal/mol, ΔE 18.3 ± 0.6 kcal/mol

F[C@@H](Br)[C@]1(F)NS1
  F/C(=[NH+]/[S-])C(F)Br   Ea = 31.2 ± 0.5 kcal/mol, ΔE 7.9 ± 0.5 kcal/mol  (ring opening)
  F/C(=[NH+]\[S-])C(F)Br   Ea = 34.5 ± 0.5 kcal/mol, ΔE 4.0 ± 0.5 kcal/mol  (ring opening)
  F.FC(Br)C1=NS1   Ea = 59.3 ± 0.5 kcal/mol, ΔE 20.5 ± 0.5 kcal/mol  (loss of hydrogen fluoride)
  F[C@@H]1NS[C@]1(F)Br   Ea = 70.5 ± 0.5 kcal/mol, ΔE -1.3 ± 0.5 kcal/mol
  FNC(=S)C(F)Br   Ea = 71.7 ± 2.1 kcal/mol, ΔE 27.4 ± 0.5 kcal/mol

NCC1(C#CBr)CCC1
  BrC=C=C1CCC1.C=N   Ea = 50.0 ± 0.6 kcal/mol, ΔE 19.0 ± 0.6 kcal/mol
  BrC1NCC2=C1CCC2   Ea = 71.5 ± 2.1 kcal/mol, ΔE -55.8 ± 0.6 kcal/mol
  BrC#CC1CCC1.C=N   Ea = 103.0 ± 0.7 kcal/mol, ΔE 24.3 ± 0.6 kcal/mol

OCC1=COC1.c1ccccc1
  OC[C@@]12CO[C@@H]1[C@H]1C=C[C@@H]2C=C1   Ea = 32.9 ± 0.5 kcal/mol, ΔE -7.2 ± 0.5 kcal/mol  ([4+2] cycloaddition)
  OCC1=COC1C1C=CCC=C1   Ea = 77.9 ± 0.6 kcal/mol, ΔE 7.5 ± 0.5 kcal/mol  (addition)

C=CC1(C)CN1C
  C=NC/C(C)=C\C   Ea = 30.2 ± 0.5 kcal/mol, ΔE -14.1 ± 0.5 kcal/mol
  C=C[C-](C)[N+](=C)C   Ea = 38.8 ± 0.5 kcal/mol, ΔE 12.2 ± 0.5 kcal/mol  (ring opening)
  C=CC(C)(C)N=C   Ea = 69.9 ± 2.1 kcal/mol, ΔE -14.1 ± 0.5 kcal/mol

CCC(O)/C(C)=C(/C)CCP
  C/C=C/C(C)=C(/C)CCP.O   Ea = 67.4 ± 0.8 kcal/mol, ΔE 8.5 ± 0.8 kcal/mol  (loss of water)
  CC[C@@H]1O[C@]1(C)[C@@H](C)CCP   Ea = 77.0 ± 0.8 kcal/mol, ΔE 7.5 ± 0.8 kcal/mol
  C=C(C)/C(C)=C(\O)CC.CP   Ea = 79.2 ± 2.1 kcal/mol, ΔE 18.9 ± 0.8 kcal/mol

C#C[C@@H]1C(=C=C)CN[C@@H]1C
  CC1C=C=CCC#CCN1   Ea = 30.8 ± 0.7 kcal/mol, ΔE 4.0 ± 0.7 kcal/mol  ([3,3] sigmatropic shift)
  C#C[C@@]12CN[C@H](C)[C@@H]1C2=C   Ea = 52.8 ± 0.7 kcal/mol, ΔE 0.4 ± 0.7 kcal/mol